Loss of formic acid, calculated reaction energy (gas phase, electronic energies; products apart; closed-shell steps only; ±0.016 eV)

reaction energy in eV
- C#CCC(C)OC=O → C#C/C=C/C.O=CO: 0.64
- C=CC(CC)C(=O)OC=O → C=CC(=C=O)CC.O=CO: 0.89
- C#CCC(C)OC=O → C#CCC=C.O=CO: 0.84
- C/C(CF)=C(\C)OC=O → C=C=C(C)CF.O=CO: 1.16